Computed barriers and reaction energies (electronic energies, gas phase; reactants and products apart; closed-shell steps only)

CC(=O)[NH:2]/[CH:1]=C/C=C/c1cccs1>>C/C([O-])=[N:2]/[CH2:1]/C=C/C=C1\C=CC=[S+]1
broken N2–H3; formed C1–H3
energy change 66.0 ± 2.2 kcal/mol   barrier 76.1 ± 0.9 kcal/mol

O=[C:2]([NH:1]/C=C/C=C/c1cccs1)[CH3:3]>>O=[C:2]=[N:1]/C=C/C=C/c1cccs1.[CH4:3]
broken N1–H4, C2–C3; formed C3–H4
energy change 16.5 ± 0.9 kcal/mol   barrier 89.7 ± 0.9 kcal/mol

C1O[C:1]2=[C:2]1S2.C[C:3]1=C([SH:4])C1F>>C[C:3]12[C-](C1F)[SH+:4][C:1]13OC[C:2]12S3
formed C1–S4, C2–C3
energy change -48.9 ± 0.8 kcal/mol   barrier 0.4 ± 0.8 kcal/mol

CO/[CH:1]=[CH:2]/C.[FH:3]>>CO[CH:1]([CH2:2]C)[F:3]
broken F3–H4; formed C1–F3, C2–H4
energy change -19.7 ± 0.4 kcal/mol   barrier 34.5 ± 0.4 kcal/mol

CO/[CH:1]=[CH:2]/C.[FH:3]>>CO[CH2:1][CH:2](C)[F:3]
broken F3–H4; formed C1–H4, C2–F3
energy change -11.2 ± 0.4 kcal/mol   barrier 52.0 ± 0.4 kcal/mol

C/C=C/[O:1][CH3:2].[FH:3]>>C/C=C/[OH:1].[CH3:2][F:3]
broken O1–C2, F3–H4; formed O1–H4, C2–F3
energy change 4.0 ± 0.4 kcal/mol   barrier 67.0 ± 0.5 kcal/mol

C/C=C/O[CH3:1].[FH:2]>>C/C=C/O[CH2:1][F:2].[H:3][H:4]
broken C1–H3, F2–H4; formed C1–F2, H3–H4
energy change 18.9 ± 0.4 kcal/mol   barrier 96.0 ± 0.4 kcal/mol

CO/C=[CH:1]/C.[FH:2]>>CO/C=[C:1](/C)[F:2].[H:3][H:4]
broken C1–H3, F2–H4; formed C1–F2, H3–H4
energy change 25.7 ± 0.4 kcal/mol   barrier 103.9 ± 0.4 kcal/mol

C=C/[CH:2]=[CH:1]/C(F)F.[N+](#[CH:3])[O-:4]>>C=C[C@H:2]1[C@H:1](C(F)F)[CH:3]=N[O:4]1
formed C1–C3, C2–O4
energy change -41.2 ± 0.7 kcal/mol   barrier 15.4 ± 0.7 kcal/mol

C=C/[CH:2]=[CH:1]/C(F)F.[N+](#[CH:3])[O-:4]>>C=C[C@H:2]1[C@H:1](C(F)F)[O:4]N=[CH:3]1
formed C1–O4, C2–C3
energy change -41.1 ± 0.7 kcal/mol   barrier 17.1 ± 0.7 kcal/mol

FC(F)/[CH:1]=C/C=[CH2:2].[O-][N+]#[CH:3]>>[O-][N+]#[C:3][CH:1](/C=C/[CH3:2])C(F)F
broken C3–H4; formed C1–C3, C2–H4
energy change -24.0 ± 0.7 kcal/mol   barrier 52.4 ± 0.8 kcal/mol

CC(/C=C(/C)[O:2][CH3:1])=[NH:3]>>CC(/C=C(/C)[NH:3][CH3:1])=[O:2]
broken C1–O2; formed C1–N3
energy change -24.0 ± 0.6 kcal/mol   barrier 55.9 ± 0.6 kcal/mol

CO/C(C)=[CH:1]\C(C)=[NH:2]>>COC(C)=[C:1]=C(C)[NH2:2]
broken C1–H3; formed N2–H3
energy change 14.9 ± 0.6 kcal/mol   barrier 64.8 ± 0.6 kcal/mol

CO/C(C)=C\C([CH3:1])=[NH:2]>>CO/C(C)=C\C(=[CH2:1])[NH2:2]
broken C1–H3; formed N2–H3
energy change 2.9 ± 0.6 kcal/mol   barrier 66.4 ± 0.6 kcal/mol

CC(=N)/C=[C:2](\[O:1]C)[CH3:3]>>CC(=N)C=[C:2]=[CH2:3].C[OH:1]
broken O1–C2, C3–H4; formed O1–H4
energy change 31.0 ± 0.6 kcal/mol   barrier 79.2 ± 0.6 kcal/mol

C/C=C/[CH:1]=[CH2:2].[N+](#[CH:3])[O-:4]>>C/C=C/[CH:1]1[CH2:2][O:4]N=[CH:3]1
formed C1–C3, C2–O4
energy change -40.4 ± 0.6 kcal/mol   barrier 16.9 ± 0.6 kcal/mol

C=[CH:1]/C=C/C.[N+](#[CH:2])[O-:3]>>C=[C:1](/C=C/C)[O:3]N=[CH2:2]
broken C1–H4; formed C1–O3, H4–C2
energy change -25.9 ± 0.6 kcal/mol   barrier 48.5 ± 0.6 kcal/mol

C=C/[CH:2]=[CH:1]/N.C[OH:3]>>C=C[CH2:2][CH:1](N)[O:3]C
broken O3–H4; formed C1–O3, C2–H4
energy change -13.0 ± 0.5 kcal/mol   barrier 46.5 ± 0.5 kcal/mol

C=C/C=[CH:1]/[NH2:2].C[OH:3]>>C=C/C=[CH:1]/[O:3]C.[NH3:2]
broken C1–N2, O3–H4; formed C1–O3, N2–H4
energy change -0.5 ± 0.5 kcal/mol   barrier 51.6 ± 0.5 kcal/mol

C=C/[CH:2]=[CH:1]/N.[CH3:3][OH:4]>>C=C[C@@H:2]([C@H:1](N)[OH:4])[CH3:3]
broken C3–O4; formed C1–O4, C2–C3
energy change -25.6 ± 0.5 kcal/mol   barrier 77.3 ± 0.5 kcal/mol

C/[CH:2]=[CH:1]/C1CC1.[PH3:3]>>C[CH2:2][CH:1](C1CC1)[PH2:3]
broken P3–H4; formed C1–P3, C2–H4
energy change -22.4 ± 0.5 kcal/mol   barrier 47.1 ± 0.5 kcal/mol

C/[CH:2]=[CH:1]/C1CC1.[PH3:3]>>C[CH:2]([CH2:1]C1CC1)[PH2:3]
broken P3–H4; formed C1–H4, C2–P3
energy change -22.4 ± 0.5 kcal/mol   barrier 48.0 ± 0.5 kcal/mol

C/[CH:2]=[CH:1]\OC(F)(F)F.C[NH2:3]>>C[CH:2]([CH2:1]OC(F)(F)F)[NH:3]C
broken N3–H4; formed C1–H4, C2–N3
energy change -18.9 ± 0.7 kcal/mol   barrier 46.2 ± 0.7 kcal/mol

CSC1CC[NH:1][CH2:2][CH2:3]1>>CSC(CC[NH2:1])[CH:3]=[CH2:2]
broken N1–C2, C3–H4; formed N1–H4
energy change 15.6 ± 0.6 kcal/mol   barrier 75.9 ± 0.6 kcal/mol

C1CC([S:2][CH3:1])C[CH2:3]N1>>C1C[C@@H]2C[C@H:3](N1)[S:2]2.[CH4:1]
broken C1–S2, C3–H4; formed C1–H4, S2–C3
energy change 19.8 ± 0.6 kcal/mol   barrier 89.4 ± 2.1 kcal/mol

CSC1CC[NH:3][CH2:2][CH2:1]1>>CSC(CC[N:3]=[CH2:2])[CH3:1]
broken C1–C2, N3–H4; formed C1–H4
energy change 16.4 ± 0.6 kcal/mol   barrier 108.7 ± 0.6 kcal/mol

COC/[CH:1]=C/C=[CH:2]/C(C)(C)C>>COC[C@H:1]1C=C[C@@H:2]1C(C)(C)C
formed C1–C2
energy change 10.7 ± 0.5 kcal/mol   barrier 46.5 ± 0.4 kcal/mol

C/[CH:1]=C(/Br)[NH:2]C.C=CC#C[CH:3]=[O:4]>>C=CC#C[C@@H:3]([C@@H:1](C)/C(Br)=[N:2]/C)[OH:4]
broken N2–H5; formed C1–C3, H5–O4
energy change -28.7 ± 0.8 kcal/mol   barrier 12.1 ± 0.8 kcal/mol

C/[CH:1]=C(/Br)[NH:2]C.C=C[C:3]#[C:4]C=O>>C=C/[CH:3]=[C:4](\C=O)[CH:1](C)/C(Br)=[N:2]/C
broken N2–H5; formed C1–C4, H5–C3
energy change -52.3 ± 0.8 kcal/mol   barrier 16.9 ± 0.9 kcal/mol

C/[CH:1]=C(/Br)[NH:2]C.O=CC#C[CH:4]=[CH2:3]>>C[C@H:1](/C(Br)=[N:2]/C)[C@H:4](C#CC=O)[CH3:3]
broken N2–H5; formed C1–C4, H5–C3
energy change -36.0 ± 0.8 kcal/mol   barrier 24.1 ± 0.8 kcal/mol